Loss of methane, calculated (gas phase, electronic energies; products apart, ions in contact; closed-shell steps only)

reaction energy, barrier in kcal/mol
CC1C[SH+]1 | C.C1=[S+]C1 | 42 ± 1 | 59 ± 1
CC1(O[SiH3])CCCC=N1 | C.[SiH3]OC1=NC=CCC1 | 11 ± 1 | 70 ± 1
CN1C=NCC1OCO | C.OCOC1C=NC=N1 | 16 ± 1 | 85 ± 1
CS/C(S)=C/C(C)C | C.C/C=C/C(=S)SC | 7 ± 1 | 61 ± 1
CC(=S)[C@H](CCl)[C@H](C)S | C.C[C@@H]1SC(=S)[C@@H]1CCl | 7 ± 1 | 81 ± 1
CC[Si](C)(O)CF | C.CC[Si](=O)CF | 42 ± 1 | 69 ± 1
CCNCOC | C.CCNC=O | -18 ± 1 | 100 ± 1
C[BH-](C)[NH+](CCO)C(C)=O | C.CBN(CCO)C(C)=O | -15 ± 1 | 36 ± 1
C[C@H]1CC[C@@](Cl)([C@H](C)P)C1 | C.C[C@H]1CC[C@@](Cl)(C=P)C1 | 20 ± 1 | 90 ± 2
C=C(N)/C(=C/C(C)C)OC | C.C=C/C=C(\OC)C(=C)N | 17 ± 1 | 80 ± 2
C[C@H]1C[C@H](N)CN=C1CCl | C.NC1C=NC(CCl)=CC1 | 19 ± 1 | 81 ± 1
CCc1c(O)on(C)on1C | C.C=C1C(=O)ON(C)ON1C | 1 ± 1 | 67 ± 1
CCC(CC)C(C)(C)O | C.CCC(CC)C(C)=O | 3 ± 1 | 88 ± 1